Ring closure (ring of 4), calculated (gas phase, no zero-point energy; closed-shell steps only)

(reaction energy, barrier; eV)
C=C=CC(C)=C=O | C=C1C=C(C)C1=O | -0.62 ± 0.01 | 1.04 ± 0.02
C=CC(=C=NS)C(=C)C | C=CC1=C(C)C/C1=N\S | -0.41 ± 0.03 | 1.20 ± 0.03
OC/[O+]=C/Cc1ccccc1 | c1ccc(CC2OC[OH+]2)cc1 | 0.97 ± 0.02 | 1.23 ± 0.02
C/C=C(/C)N=C=C=O | CC1=NC(=C=O)C1C | -0.52 ± 0.03 | 1.53 ± 0.02
C/C(=C/CN)N=O | CC1=NOC1CN | -0.19 ± 0.02 | 1.66 ± 0.02
C=NC(=C)/C(C)=C/C | C=NC1=C(C)C(C)C1 | 0.17 ± 0.02 | 1.88 ± 0.02
C=C(N)/C(C)=C(/C)F | CC1=C(N)CC1(C)F | -0.01 ± 0.02 | 1.90 ± 0.02
C=C1CC(=O)N=NC1=O | O=C1CC2=C([O-])[N+](=N1)C2 | 1.65 ± 0.03 | 1.97 ± 0.03
C=C(CO)N=C=S | OCC1=NC(=S)C1 | 0.89 ± 0.02 | 2.04 ± 0.02
C=C/C=C(\O)[BH2-][NH2+][C@H](Cl)[C@@H](N)O | N[C@@H](O)[C@@H](Cl)[NH2+][BH2-][C@@]1(O)C=CC1 | 0.72 ± 0.04 | 2.39 ± 0.04
O/C(=C\C=C/Br)C(O)Cl | O[C@H](Cl)[C@]1(O)C=C[C@@H]1Br | 0.44 ± 0.03 | 2.71 ± 0.03
NCC1=N/C(=C\O)CCS1 | NC[C@]12N=C(CCS1)[C@H]2O | 2.42 ± 0.03 | 3.28 ± 0.03